Calculated reaction energies (gas phase, electronic energies; products apart; ±0.6 kcal/mol)

reaction, reaction energy (kcal/mol)
CC1=NOC(=S)C1=O >> CC#N.O=C=S.[C-]#[O+]  -47.6
CC1=NOC(=S)C1=O >> C/C(N=O)=C1\OC1=S  61.2
C=NC(C)N1CC1(C)C >> C=NC(C)(C)C/N=C/C  -14.8
C=NC(C)N1CC1(C)C >> C=NCC(C)(C)/N=C/C  -14.6
C=NC(C)N1CC1(C)C >> C=NC(C)NCC(=C)C  -7.0
C=NC(C)N1CC1(C)C >> C=N/C(C)=N/C(C)(C)C  -17.1
C[BH2-]O/C=C1/C=CC=[S+]1 >> CBOCc1cccs1  -37.6